Computed reactions and their energies (gas phase, electronic energies; products apart; machine-learned potential, ±0.6 kcal/mol)

From CC(=O)[C@@H]1C[C@@]1(S)Cl

| product | reaction energy (kcal/mol) | kind |
|---|---|---|
| C/C(O)=C/CC(=S)Cl | -5.4 |  |
| CC(=O)C1CC1=S.Cl | 21.0 | loss of hydrogen chloride |
| CC(=O)C1C=C1S.Cl | 35.1 | loss of hydrogen chloride |
| C/C(O)=C1\CC1(S)Cl | 19.6 | [1,3] hydrogen shift |
| C=C(O)[C@@H]1C[C@@]1(S)Cl | 11.7 | [1,3] hydrogen shift |